Retro-[2+2] cycloaddition, calculated (gas phase, no zero-point energy; products apart; closed-shell steps only; ±0.5 kcal/mol)

(reaction energy; kcal/mol)
NCCC1(O)COO1 | C=O.NCCC(=O)O | -67
NP1C=NC1=O | C#N.NP=C=O | 13
O=C1ONC1O | N=CO.O=C=O | -65
COC1NNC1=O | COC=N.N=C=O | -34
O=C[C@H]1CN2C[C@H]12 | C1=NC1.C=CC=O | 22
C=C1OCC1(P)SC | C=C(P)SC.C=C=O | 7
C=C(C)C1(C)COC1=N | C=C(C)C(C)=C=N.C=O | 29
C[C@H](C#CO)[C@H]1OC[C@H]1C | C=CC.CC(C#CO)C=O | 5
CC1=C(C(C)C)OC1 | C=O.CC#CC(C)C | 20
C[C@H]1[C@H]2CO[C@@]12CO | C=O.CC1C=C1CO | 32
C#CN(CCBr)C1(F)CCC1 | C#CN(CCBr)C(=C)F.C=C | 29
C=C1OCC1(P)SC | C=C=C(P)SC.C=O | 24